Computed reactions and their energies (gas phase, no zero-point energy; products apart, ions in contact; closed-shell steps only; ±2 kJ/mol)

Start: CC(O)C(=S)C#CF

| product | reaction energy (kJ/mol) | kind |
|---|---|---|
| C=CO.FC=C=C=S | 38 |  |
| C[C@H]1O[C@]1(S)C#CF | 76 |  |
| CC(=O)C(S)=C=CF | -110 |  |
| CC1OC(F)=C=C1S | -19 |  |


Start: C=N[C@H](C)[C@H](C)[C@@]1(C)CO1

| product | reaction energy (kJ/mol) | kind |
|---|---|---|
| C/C=N\C.C=CC1(C)CO1 | 105 |  |
| C=N[C@H](C)[C@H](C)C(=C)CO | -29 |  |
| C=N[C@H](C)[C@H](C)[C@H](C)C=O | -76 |  |
| C=NC(C)/C(C)=C(\C)CO | -29 |  |


Start: C=C/C(CC)=C(/Cl)N(C)C=C

| product | reaction energy (kJ/mol) | kind |
|---|---|---|
| C=C/N=C(Cl)/C(=C\CC)CC | -49 | [1,5] shift of a group |
| C=C.C=C=C(CC)/C(Cl)=N/C | 115 | loss of ethylene |


Start: N[C@]1(Br)C[BH2-][NH2+][C@@H]1O

| product | reaction energy (kJ/mol) | kind |
|---|---|---|
| NBCC(N)(Br)C=O.[H][H] | 20 | loss of hydrogen |
| NC1(Br)C=[NH+][BH2-]C1.O | 75 | loss of water |
| NBCC(N)(Br)CO | -92 |  |
| BN[C@H](O)[C@@](C)(N)Br | -56 |  |
| N=C(Br)C[BH2-][NH2+]CO | 32 |  |
| NC(Br)C[BH2-][NH2+]C=O | 39 |  |
| [Br-].[NH3+]C1=C[BH2-][NH2+]C1O | 44 | loss of bromide |


Start: CO/C(N)=N/C(C)N

| product | reaction energy (kJ/mol) | kind |
|---|---|---|
| C/C=N\C(=N)OC.N | 86 | loss of ammonia |
| C.COC(=N)/N=C/N | 46 | loss of methane |
| CC(N)N(C)C(N)=O | -71 | [1,3] shift of a group |


Start: N[C@H]1COC[C@@H]1S

| product | reaction energy (kJ/mol) | kind |
|---|---|---|
| NCCOCC=S | 77 |  |
| N.SC1C=COC1 | 47 | loss of ammonia |
| C=C(S)C(N)CO | 22 |  |
| C=C(N)C(S)CO | 1 |  |